Loss of carbon dioxide, calculated (electronic energies, gas phase; products apart; closed-shell steps only)

(reaction energy; kcal/mol)
C[C@H]1[C@H](SSC(=O)O)[C@]1(C)N → C[C@H]1[C@H](SS)[C@]1(C)N.O=C=O: -5.6 ± 0.8
C=C(N)CC(=O)O → C=C(C)N.O=C=O: -4.8 ± 0.5
C/C=C(/CC)CC(=O)O → C/C=C(\C)CC.O=C=O: -5.5 ± 0.4
C/C=C(/CC)CC(=O)O → C=C(CC)CC.O=C=O: -4.3 ± 0.4
C=C(N)CC(=O)O → C=C([CH2-])[NH3+].O=C=O: 59.5 ± 0.5
C=C=CN(C)OC=O → C=C/C=N\C.O=C=O: -69.6 ± 0.6